Calculated reactions (gas phase, no zero-point energy; closed-shell steps only)

reactant: O[CH:2]1CCC(=[CH2:1])[NH:4][O:3]1
product: O[C:2](CCC([CH3:1])=[NH:4])=[O:3]
bonds: broken C2–H5, O3–N4; formed C1–H5
barrier: 1.83 ± 0.02 eV
reaction energy: -2.57 ± 0.02 eV

reactant: C1C[CH:2]([OH:3])[O:4]NC1=[CH2:1]
product: C(C[CH:2]=[O:3])/C(=[NH+]\[O-:4])[CH3:1]
bonds: broken C2–O4, O3–H5; formed C1–H5
barrier: 1.90 ± 0.02 eV
reaction energy: +0.01 ± 0.02 eV

reactant: C=C1CC[CH:1]([OH:2])[O:3]N1
product: C=C(CC[CH:1]=[O:2])N[OH:3]
bonds: broken C1–O3, O2–H4; formed O3–H4
barrier: 1.98 ± 0.03 eV
reaction energy: +0.35 ± 0.02 eV

reactant: OC1CC[C:2](=[CH2:1])[NH:4][O:3]1
product: O[C@H]1CC[C@@:2]2([CH2:1][NH:4]2)[O:3]1
bonds: broken O3–N4; formed C1–N4, C2–O3
barrier: 2.20 ± 0.09 eV
reaction energy: -0.97 ± 0.02 eV

reactant: C1C[CH:2]([OH:3])[O:4][NH:5]C1=[CH2:1]
product: C(C[CH:2]=[O:4])C([CH2:1][OH:3])=[NH:5]
bonds: broken C2–O3, O4–N5; formed C1–O3
barrier: 2.41 ± 0.02 eV
reaction energy: -1.24 ± 0.02 eV

reactant: C=C1C[CH2:1][CH:2]([OH:3])ON1
product: C=C(C[CH3:1])NO[CH:2]=[O:3]
bonds: broken C1–C2, O3–H4; formed C1–H4
barrier: 3.67 ± 0.02 eV
reaction energy: -0.14 ± 0.02 eV